Calculated start, saddle point and product (gas phase, electronic energies; ±3 kJ/mol)

CSC1=CCS[SiH2]1 → C=C/C([SiH2][S-])=[S+]/C (ring opening)

Start (Å)
C -2.35 0.90 1.01
S -1.51 1.27 -0.54
C -0.09 0.26 -0.43
C 0.95 0.43 -1.27
C 2.14 -0.47 -1.26
S 2.04 -1.78 0.02
Si 0.14 -1.18 0.72
H -2.63 -0.16 1.06
H -3.26 1.49 1.02
H -1.74 1.17 1.87
H 0.96 1.23 -2.00
H 2.25 -0.96 -2.23
H 3.05 0.10 -1.08
H 0.15 -0.80 2.15
H -0.90 -2.22 0.57

Saddle point (Å), 187 kJ/mol above the start
C -2.38 0.64 0.92
S -1.37 1.18 -0.47
C 0.04 0.29 -0.37
C 1.10 0.69 -1.22
C 2.04 -0.17 -1.69
S 2.14 -2.01 0.60
Si 0.32 -1.18 0.88
H -2.55 -0.43 0.87
H -3.33 1.17 0.82
H -1.90 0.91 1.86
H 1.17 1.74 -1.48
H 1.90 -1.24 -1.69
H 2.91 0.22 -2.21
H 0.02 -0.48 2.16
H -0.88 -2.02 0.62

Product (Å), 176 kJ/mol from the start
C -2.32 0.63 1.00
S -1.23 1.26 -0.28
C 0.09 0.25 -0.37
C 1.01 0.69 -1.38
C 2.15 0.03 -1.64
S 1.92 -2.43 0.69
Si 0.27 -1.33 0.81
H -2.56 -0.41 0.81
H -3.21 1.25 0.95
H -1.84 0.72 1.97
H 0.76 1.59 -1.95
H 2.42 -0.86 -1.09
H 2.82 0.40 -2.41
H -0.03 -0.58 2.07
H -1.05 -1.91 0.42

Bond lengths, start to saddle to product (Å; atoms in order): C5–S6 1.83, 2.94, 3.40


CC1=NN[C@@H](C)S[C@]1(C)CO → C/C=N\N=C(\C)C(C)(S)CO

Start (Å)
C -0.79 2.29 -0.73
C -0.37 0.84 -0.72
N -0.19 0.34 -1.89
N 0.28 -0.93 -2.10
C 0.65 -1.84 -1.04
C 2.14 -1.73 -0.74
S -0.40 -1.66 0.43
C -0.32 0.15 0.63
C 0.87 0.59 1.49
C -1.62 0.50 1.39
O -1.76 -0.19 2.61
H -0.17 2.89 -0.06
H -0.70 2.67 -1.74
H -1.83 2.41 -0.41
H -0.22 -1.33 -2.88
H 0.42 -2.85 -1.39
H 2.40 -2.31 0.13
H 2.69 -2.09 -1.61
H 2.42 -0.69 -0.58
H 0.79 0.12 2.47
H 1.82 0.31 1.04
H 0.85 1.67 1.62
H -1.60 1.56 1.66
H -2.48 0.32 0.73
H -1.96 -1.11 2.41

Saddle point (Å), 154 kJ/mol above the start
C -0.59 2.20 -0.55
C -0.38 0.71 -0.59
N -0.12 0.31 -1.79
N 0.04 -1.07 -1.96
C 1.08 -1.75 -1.62
C 2.37 -1.17 -1.20
S -0.74 -1.88 0.61
C -0.53 -0.06 0.71
C 0.68 0.28 1.60
C -1.80 0.49 1.42
O -2.06 -0.19 2.61
H -0.06 2.65 0.28
H -0.27 2.65 -1.48
H -1.65 2.41 -0.40
H -0.82 -1.57 -2.15
H 0.98 -2.82 -1.76
H 2.65 -1.61 -0.25
H 3.13 -1.43 -1.94
H 2.32 -0.09 -1.11
H 0.50 -0.17 2.58
H 1.60 -0.14 1.20
H 0.81 1.36 1.73
H -1.68 1.54 1.68
H -2.65 0.39 0.72
H -1.90 -1.13 2.40

Product (Å), 31 kJ/mol from the start
C -1.19 1.83 -0.82
C -0.51 0.53 -0.51
N 0.32 0.14 -1.41
N 0.86 -1.14 -1.28
C 2.12 -1.21 -1.51
C 3.05 -0.08 -1.78
S -1.90 -1.67 0.26
C -0.88 -0.23 0.76
C 0.34 -0.65 1.58
C -1.81 0.60 1.66
O -2.17 -0.07 2.85
H -1.06 2.56 -0.02
H -0.79 2.23 -1.74
H -2.27 1.67 -0.94
H -0.93 -2.26 -0.46
H 2.52 -2.22 -1.49
H 3.55 0.21 -0.85
H 3.82 -0.37 -2.49
H 2.50 0.78 -2.15
H 0.01 -1.05 2.53
H 0.93 -1.40 1.06
H 0.97 0.22 1.77
H -1.28 1.50 1.99
H -2.70 0.91 1.11
H -2.58 -0.90 2.61

Bond lengths, start to saddle to product (Å; atoms in order): N4–H15 1.01, 1.01, 2.27; C5–S7 1.82, 2.88, 4.42; S7–H15 3.33, 2.78, 1.34